Calculated reactions (gas phase, electronic energies; ±3 kJ/mol)

CC[C@H]1C[C:2](=[NH2+])[C@@H]2[C@H]1[BH2-:1]2>>CC[C@H]1C[C@H:2](N)[C@@H]2[C@H]1[BH:1]2
broken B1–H3; formed C2–H3
Ea = 118 kJ/mol, energy change 85 kJ/mol

CC[C@@H]1[C@@H]2[BH2-][C@@H]2[C:1](=[NH2+:2])[CH2:3]1>>CC[C@H]([C@@H]1[BH2-][C@@H]1[C:1]#[NH+:2])[CH3:3]
broken C1–C3, N2–H4; formed C3–H4
Ea = 397 kJ/mol, energy change 101 kJ/mol